Calculated reaction energies (electronic energies, gas phase; products apart; closed-shell steps only; machine-learned potential, ±0.02 eV)

reaction, reaction energy (eV)
O=S(=O)(O)Cc1ccccc1>>C=C1C=CC=CC1OS(=O)O  1.95
O=S(=O)(O)Cc1ccccc1>>O=S(O)(O)=Cc1ccccc1  2.06
N#CCS(=O)(=O)O>>[NH+]#CCS(=O)(=O)[O-]  1.45
N#CCS(=O)(=O)O>>N#CC=S(=O)(O)O  1.73
N#CCS(=O)(=O)O>>CC#N.O=S(=O)=O  0.77
N#CCS(=O)(=O)O>>N=C=CS(=O)(=O)O  0.95
C#CCS(=O)(=O)O>>C=C=C.O=S(=O)=O  1.02
C#CCS(=O)(=O)O>>C#CC=S(=O)(O)O  1.87
C#CCS(=O)(=O)O>>O=S(=O)(O)C1C=C1  0.72